Ring opening, calculated reaction energy (gas phase, no zero-point energy; from a machine-learned potential, ±0.5 kcal/mol)

reaction energy in kcal/mol
C=NN1C=CC1N | C=N/N=C\C=C\N | -25.0
C[C@H]1N[C@@]1(S)C=O | C/C=[NH+]/C(S)=C/[O-] | 5.5
O=C=C1CN1C=S | C=C(C#[O+])/N=C/[S-] | 0.0
CC1CC(CO)=N1 | C=C(CO)/N=C/C | -2.9
CN1SCN1SN | C=[N+](SN)N(C)[S-] | 15.2
C#C[C@]1(O)C=C(O)[C@@H]1C | C#C/C(O)=C/C(O)=C\C | -14.0